Lowest calculated barriers found (electronic energies, gas phase; products apart; closed-shell steps only; machine-learned potential, ±0.7 kcal/mol)

Start: C/N=C(\CCl)C(C)(C)NC

| product | barrier (kcal/mol) | reaction energy (kcal/mol) |
|---|---|---|
| C=NC(=C)C(C)(C)NC.Cl | 56.1 | 16.3 |
| CNC1(CCl)N(C)C1(C)C | 57.6 | 11.6 |